Easiest reactions found, calculated (gas phase, no zero-point energy; reactants and products apart; from a machine-learned potential, ±3 kJ/mol)

Reactant: B.SCCc1ccccc1
Product: B[C@H]1C=C[C@H](CCS)C=C1
Barrier: 161 kJ/mol
Reaction energy: +19 kJ/mol

Reactant: B.SCCc1ccccc1
Product: BC1(CCS)C=CCC=C1
Barrier: 169 kJ/mol
Reaction energy: +11 kJ/mol


Reactant: FB(F)F.Nc1ccc(CS)cc1
Product: [NH2+]=C1C=CC(CS[B-](F)(F)F)C=C1
Barrier: 167 kJ/mol
Reaction energy: +135 kJ/mol

Reactant: FB(F)F.Nc1ccc(CS)cc1
Product: [NH2+]=C1C=CC(CS[B-](F)(F)F)=CC1
Barrier: 236 kJ/mol
Reaction energy: +117 kJ/mol


Reactant: FB(F)F.O=CCS
Product: F.O=CCSB(F)F
Barrier: 139 kJ/mol
Reaction energy: +81 kJ/mol